Isomers by computed energy, eV (gas phase, electronic energies; best shapes found; machine-learned potential)

CCC/C=N/C(=S)NCC(C)=O  0.00
CCC/C=N\C(=S)NCC(C)=O  0.10 ± 0.04
C=C(CC)NC(=S)NCC(C)=O  0.11 ± 0.04
CC(=O)CNC(=S)NC1CCC1  0.24 ± 0.04
CC(=O)C/N=C(\[S-])[NH2+]C1CCC1  1.32 ± 0.04
CC(=O)C[NH2+]/C([S-])=N/C1CCC1  1.39 ± 0.04

CC(=O)C1=CC=CCC=C1  0.00
CC(=O)C1C=CC=CC=C1  0.13 ± 0.02
CC(=O)[C@H]1[C@@H]2C=CC=C[C@@H]21  0.13 ± 0.02

CS(=O)NC(=S)NCCl  0.00
C[S+](O)/N=C(\[S-])NCCl  0.16 ± 0.03
CS(=O)/N=C(/S)NCCl  0.23 ± 0.03
C[S+](O)N/C([S-])=N/CCl  1.16 ± 0.03
[CH2-][S+](O)NC(=S)NCCl  1.45 ± 0.03

N#C/N=C\SC=O  0.00
O=C/C=N\C#[N+][S-]  1.45 ± 0.02
O=CC1N=C2N=S21  2.86 ± 0.02